Lowest calculated barriers found (gas phase, electronic energies; closed-shell steps only; ±3 kJ/mol)

reactant: N/N=C1/NCN=C1ON
product: N=NC1NCN=C1ON
barrier: 290 kJ/mol
reaction energy: 49 kJ/mol

reactant: N/N=C1/NCN=C1ON
product: C=N/C(=N/N)C(=N)ON
barrier: 300 kJ/mol
reaction energy: 48 kJ/mol

reactant: N/N=C1/NCN=C1ON
product: NNc1[nH]cnc1ON
barrier: 339 kJ/mol
reaction energy: -5 kJ/mol

reactant: N/N=C1/NCN=C1ON
product: N=NC1=C(ON)NCN1
barrier: 383 kJ/mol
reaction energy: 120 kJ/mol

reactant: N/N=C1/NCN=C1ON
product: NN=C=NC/N=C/ON
barrier: 402 kJ/mol
reaction energy: 108 kJ/mol